Reactions found by calculation (electronic energies, gas phase; products apart; from a machine-learned potential, ±3 kJ/mol)

NOC(C(=[O:2])[PH2:3])=[C:1]=O → NO/C(=C1\[O:2][PH:3]1)[CH:1]=O (rearrangement): broken P3-H4; formed C1-H4, O2-P3; activation energy 165 kJ/mol, ΔE +43 kJ/mol

O=[C:3]=C(C(=[O:4])[PH2:5])[O:2][NH2:1] → O=[C:3]1C(=[O:2])C(=[PH:5])[O:4]1.[NH3:1] (loss of ammonia): broken N1-O2, P5-H6; formed N1-H6, C3-O4; activation energy 169 kJ/mol, ΔE -145 kJ/mol

NOC(C(=[O:2])[PH2:3])=[C:1]=O → NOC1=C([OH:2])[PH:3][C:1]1=O (rearrangement): broken P3-H4; formed C1-P3, O2-H4; activation energy 180 kJ/mol, ΔE -47 kJ/mol

NOC(=C=O)C(=[O:1])[PH2:2] → NOC(=C=O)C([OH:1])=[PH:2] ([1,3] hydrogen shift): broken P2-H3; formed O1-H3; activation energy 186 kJ/mol, ΔE +28 kJ/mol

O=C=[C:3](C(P)=[O:4])[O:2][NH2:1] → O=C=[C:3]=C(P)[OH:4].[NH:1]=[O:2] (fragmentation): broken N1-H5, O2-C3; formed O4-H5; activation energy 204 kJ/mol, ΔE +141 kJ/mol

CC[C@:1](C)([OH:2])[O:3][C@H](C)P → CC(P)[OH:3].CC[C:1](C)=[O:2] (fragmentation): broken C1-O3, O2-H4; formed O3-H4; activation energy 182 kJ/mol, ΔE +38 kJ/mol

CC[C@:1](O)([CH3:2])[O:3][C@@H](C)P → CC(P)[OH:3].CC[C:1](O)=[CH2:2] (fragmentation): broken C1-O3, C2-H4; formed O3-H4; activation energy 261 kJ/mol, ΔE +86 kJ/mol

CC[C@@:1](O[C@@H](C)P)([CH3:2])[OH:3] → CC[C:1](OC(C)P)=[CH2:2].[OH2:3] (loss of water): broken C1-O3, C2-H4; formed O3-H4; activation energy 275 kJ/mol, ΔE +72 kJ/mol

CC[C@:1](O[C@H](C)P)([CH3:2])[OH:3] → CC[C:1](OC(C)P)=[O:3].[CH4:2] (loss of methane): broken C1-C2, O3-H4; formed C2-H4; activation energy 326 kJ/mol, ΔE -21 kJ/mol

C[C@H](P)O[C@:2](C)([CH2:1]C)[OH:3] → CC(P)O[C:2](C)=[O:3].C[CH3:1] (loss of ethane): broken C1-C2, O3-H4; formed C1-H4; activation energy 335 kJ/mol, ΔE -14 kJ/mol